Calculated reaction energies (gas phase, electronic energies; products apart; machine-learned potential)

product, reaction energy (kcal/mol)

**C/C=C(/O)C(Cl)NF**
C/C=C(O)\C=N\F.Cl	+2.0 ± 0.6  (loss of hydrogen chloride)
C=C/C(O)=C/NF.Cl	+11.3 ± 0.6  (loss of hydrogen chloride)
C/C=C(/O)C(F)NCl	-20.0 ± 0.6
C/C=C(O)\N=C/Cl.F	-35.5 ± 0.6  (loss of hydrogen fluoride)
C/C=C(/O)C(=N)Cl.F	-42.7 ± 0.6  (loss of hydrogen fluoride)
C/C=C(/O)F.N=CCl	-29.5 ± 0.6

---

**CON1C(=S)C=C1N=O**
CO/N=C(/C=C=S)N=O	-18.0 ± 2.1  (ring opening)
C=O.O=NC1=NC(=S)C1	-24.4 ± 2.1  (loss of formaldehyde)
COC1C(=S)N=C1N=O	-31.4 ± 2.1  ([1,3] shift of a group)
C=O.O=NC1=CC(S)=N1	+4.6 ± 2.1  (loss of formaldehyde)